Addition, calculated (gas phase, electronic energies; relative to separate molecules; closed-shell steps only; machine-learned potential, ±3 kJ/mol)

barrier, reaction energy in kJ/mol
- C=P.O=CCC(=O)Cl → CPO/C=C\C(=O)Cl: 93, -129
- Br.CC#CCC(=O)Cl → C/C=C(/Br)CC(=O)Cl: 166, -123
- COC(=O)CC(=O)Cl.NO → COC(O)(CC(=O)Cl)ON: 172, -12
- C#N.CC(=O)OCC(=O)Cl → C=NO/C(Cl)=C/OC(C)=O: 278, 211
- O=C(Cl)CBr.Oc1ccccc1 → O=C1C=CC=C[C@H]1O[C@H](Cl)CBr: 260, 96
- C=P.O=C(Cl)CF → CPO/C(Cl)=C\F: 117, -63
- BO.O=C(Cl)Cc1ccco1 → O=C(Cl)CC1(BO)CC=CO1: 116, -71
- CC1(F)C=C1N.N=C=N/C=N/N → C[C@]1(F)C[C@@]1(N)C(=N)N=C=NN: 163, -127
- C/C(N)=C\Cl.CS/C(O)=N\N → CS[C@H](O)N(N)[C@H](Cl)C(C)=N: 198, -37
- C1=CCC=C1.O=C(Cl)CS → S/C=C(/Cl)OC1C=CCC1: 140, 21